Calculated reaction energies (gas phase, no zero-point energy; reactants and products apart; closed-shell steps only; machine-learned potential)

{"reactant": "CO[C@H]1OCC[C@H](N)[C@]1(C)Cl", "reactions_kcal_mol": [{"product": "C=C1[C@@H](OC)OCC[C@@H]1N.Cl", "reaction_energy": 22.7, "error": 0.8, "type": "loss of hydrogen chloride"}, {"product": "COC1=C(C)C(N)CCO1.Cl", "reaction_energy": 19.0, "error": 0.8, "type": "loss of hydrogen chloride"}, {"product": "CO[C@H]1OCC=C[C@]1(C)Cl.N", "reaction_energy": 18.0, "error": 0.8, "type": "loss of ammonia"}, {"product": "CO[C@@H](OCCC=N)[C@@H](C)Cl", "reaction_energy": 20.5, "error": 0.8}, {"product": "CCO[C@H](OC)[C@@](C)(Cl)C=N", "reaction_energy": 19.3, "error": 0.8}]}

{"reactant": "C=[N+](C)[O-].N=C=NCCCl", "reactions_kcal_mol": [{"product": "C=NC.[NH+]#CN([O-])CCCl", "reaction_energy": 34.1, "error": 0.7, "type": "substitution at oxygen"}, {"product": "CN(CN=C=N)OCCCl", "reaction_energy": -14.2, "error": 0.7}]}

{"reactant": "NC1(C[SiH3])CCC1", "reactions_kcal_mol": [{"product": "C=C1CCC1.N[SiH3]", "reaction_energy": 9.0, "error": 0.5}, {"product": "CCCC(=N)C[SiH3]", "reaction_energy": -11.3, "error": 0.5}, {"product": "C[SiH3].N=C1CCC1", "reaction_energy": 16.5, "error": 0.5}, {"product": "NCC1([SiH3])CCC1", "reaction_energy": 5.5, "error": 0.5}]}

{"reactant": "N=C=NCc1cccs1", "reactions_kcal_mol": [{"product": "C=NC#N.c1ccsc1", "reaction_energy": 21.2, "error": 0.6}, {"product": "N=C1[C@H]2C=CS[C@]23CN13", "reaction_energy": 42.5, "error": 0.6}, {"product": "N[C]/N=C\\c1cccs1", "reaction_energy": 21.8, "error": 0.7, "type": "[1,4] hydrogen shift"}, {"product": "N=C1[C@H]2C=C[C@]3(CN13)S2", "reaction_energy": 61.9, "error": 0.6}, {"product": "N=C1N=C[C@H]2SC=C[C@@H]12", "reaction_energy": -1.1, "error": 0.6}, {"product": "N#CNCc1cccs1", "reaction_energy": -3.8, "error": 0.6}, {"product": "N=C=N/C=C1\\C=CCS1", "reaction_energy": 11.8, "error": 0.6, "type": "[1,5] hydrogen shift"}]}

{"reactant": "N=C=NCC1CCC1.c1ccoc1", "reactions_kcal_mol": [{"product": "C1=C[C@H]2O[C@@H]1N/C2=N\\CC1CCC1", "reaction_energy": 0.4, "error": 0.9, "type": "[4+2] cycloaddition"}, {"product": "N#CN(CC1CCC1)C1C=COC1", "reaction_energy": -4.8, "error": 0.9, "type": "addition"}]}

{"reactant": "Cl.N=C=NCCCl", "reactions_kcal_mol": [{"product": "N/C(Cl)=N/CCCl", "reaction_energy": -18.8, "error": 0.5, "type": "addition"}, {"product": "N=C(Cl)NCCCl", "reaction_energy": -19.6, "error": 0.5, "type": "addition"}]}

{"reactant": "N=C=NCS.c1ccoc1", "reactions_kcal_mol": [{"product": "N=C(/N=C/S)C1CC=CO1", "reaction_energy": -11.2, "error": 0.7, "type": "addition"}, {"product": "N=C(/N=C/S)C1C=COC1", "reaction_energy": -8.4, "error": 0.7, "type": "addition"}, {"product": "SCN=C=NC1CC=CO1", "reaction_energy": -4.7, "error": 0.7, "type": "addition"}]}

{"reactant": "C#[N+][O-].NC(=O)C1=CC(=O)NC1=O", "reactions_kcal_mol": [{"product": "NC(=O)[C@]12ON=C[C@H]1C(=O)NC2=O", "reaction_energy": -42.0, "error": 0.9, "type": "[3+2] cycloaddition"}, {"product": "NC(=O)C1=CC(=O)NC12OC=NO2", "reaction_energy": -21.8, "error": 0.9, "type": "[3+2] cycloaddition"}, {"product": "[C-]#[N+]OC(N)(O)C1=CC(=O)NC1=O", "reaction_energy": 18.2, "error": 0.9, "type": "addition"}]}

{"reactant": "C=CO.N=C=NC[SiH3]", "reactions_kcal_mol": [{"product": "N/C(CC=O)=N/C[SiH3]", "reaction_energy": -30.6, "error": 0.6, "type": "addition"}, {"product": "N=C(CC=O)NC[SiH3]", "reaction_energy": -31.1, "error": 0.6, "type": "addition"}, {"product": "CC(O)N(C#N)C[SiH3]", "reaction_energy": -26.8, "error": 0.6, "type": "addition"}, {"product": "C=CO/C(N)=N\\C[SiH3]", "reaction_energy": -18.8, "error": 0.6, "type": "addition"}, {"product": "N#CN(C[SiH3])CCO", "reaction_energy": -17.8, "error": 0.6, "type": "addition"}, {"product": "CC(O)N=C=NC[SiH3]", "reaction_energy": -20.6, "error": 0.6, "type": "addition"}]}

{"reactant": "N=C=NCN.c1ccoc1", "reactions_kcal_mol": [{"product": "N#CN(CN)C1CC=CO1", "reaction_energy": -9.4, "error": 0.7, "type": "addition"}, {"product": "N=C(/N=C/N)C1CC=CO1", "reaction_energy": -19.6, "error": 0.7, "type": "addition"}]}

{"reactant": "C#CCN=C=N.C=COC", "reactions_kcal_mol": [{"product": "COC(C)C=C=CN=C=N", "reaction_energy": -26.2, "error": 0.7, "type": "addition"}, {"product": "C#C/C=N/C(=N)C(C)OC", "reaction_energy": -21.9, "error": 0.7, "type": "addition"}, {"product": "C#CCN(C)C(=N)CC=O", "reaction_energy": -34.0, "error": 0.7}]}

{"reactant": "NC(=O)CC#[O+]", "reactions_kcal_mol": [{"product": "[NH3+]C(=O)C=C=O", "reaction_energy": -0.8, "error": 0.4, "type": "[1,3] hydrogen shift"}]}